Calculated reactions, lowest barriers found (electronic energies, gas phase; reactants and products apart; closed-shell steps only)

Start: CNC(=C=NCO)OC
* C=O.CNC(C#N)OC, activation energy 23.5 ± 0.7 kcal/mol; ΔE = -12.9 ± 0.7 kcal/mol  (loss of formaldehyde)
* C/N=C(/C=N/CO)OC, activation energy 40.7 ± 0.6 kcal/mol; ΔE = -24.4 ± 0.6 kcal/mol  ([1,3] hydrogen shift)
* CNC(C#N)(CO)OC, activation energy 43.7 ± 2.1 kcal/mol; ΔE = -34.9 ± 0.6 kcal/mol  ([1,3] shift of a group)
* C=O.CNC(=C=N)OC, activation energy 50.3 ± 0.6 kcal/mol; ΔE = +18.1 ± 0.6 kcal/mol  (loss of formaldehyde)
* C[N-]C(=C=NCO)[OH+]C, activation energy 60.9 ± 0.6 kcal/mol; ΔE = +55.4 ± 0.6 kcal/mol  ([1,3] hydrogen shift)
Start: C=C(C)/C(C(=C)Br)=C(/N)[SiH2]C
* C=C(C)/C(C(=N)[SiH2]C)=C(/C)Br, activation energy 28.4 ± 0.8 kcal/mol; ΔE = +2.2 ± 0.8 kcal/mol  ([1,5] hydrogen shift)
* C=C(Br)C1=C(C)CC[SiH2]C1N, activation energy 88.6 ± 2.1 kcal/mol; ΔE = -5.5 ± 0.8 kcal/mol
Start: C/C(CS)=C(F)/C(Br)=C/Cl
* C[C@@]1(CS)C(F)=C(Br)[C@@H]1Cl, activation energy 37.2 ± 0.7 kcal/mol; ΔE = +3.9 ± 0.7 kcal/mol  (ring closure (ring of 4))
* CC(=C/S)/C(F)=C(/Br)CCl, activation energy 39.4 ± 0.7 kcal/mol; ΔE = -1.4 ± 0.7 kcal/mol  ([1,5] hydrogen shift)
* CC1(/C(F)=C(\Br)CCl)CS1, activation energy 51.7 ± 2.1 kcal/mol; ΔE = -1.6 ± 0.7 kcal/mol
* C[C@@H]1CS[C@H](Cl)C(Br)=C1F, activation energy 52.0 ± 2.1 kcal/mol; ΔE = -18.9 ± 0.7 kcal/mol
* C=C(C)C(F)(S)/C(Br)=C/Cl, activation energy 52.6 ± 0.7 kcal/mol; ΔE = +3.6 ± 0.7 kcal/mol  ([1,3] shift of a group)
* C[C@@]1([C@@H](F)/C(Br)=C/Cl)CS1, activation energy 57.2 ± 0.7 kcal/mol; ΔE = -3.2 ± 0.7 kcal/mol
* Br.C/C(=C/S)C(F)=C=CCl, activation energy 57.9 ± 0.7 kcal/mol; ΔE = +31.9 ± 0.8 kcal/mol  (loss of hydrogen bromide)
* CC(Br)(CS)C(F)=C=CCl, activation energy 60.6 ± 2.1 kcal/mol; ΔE = +14.3 ± 0.7 kcal/mol  ([1,3] shift of a group)
Start: C[C@@H](N)[C@H]1CCN1C
* C/N=C/C(C)N.C=C, activation energy 63.4 ± 2.1 kcal/mol; ΔE = +14.4 ± 0.6 kcal/mol  (retro-[2+2] cycloaddition)
* C=CC(C)N.C=NC, activation energy 64.2 ± 2.1 kcal/mol; ΔE = +17.4 ± 0.6 kcal/mol  (retro-[2+2] cycloaddition)
* C=CC1CCN1C.N, activation energy 76.7 ± 0.6 kcal/mol; ΔE = +17.9 ± 0.6 kcal/mol  (loss of ammonia)
* C.CN1CCC1C=N, activation energy 83.9 ± 2.1 kcal/mol; ΔE = +16.8 ± 0.6 kcal/mol  (loss of methane)
Start: C/C=C\C(C)C.FCOC(F)Br
* CC[C@@H](C(C)C)[C@H](F)O[C@@H](F)Br, activation energy 90.8 ± 0.9 kcal/mol; ΔE = -26.5 ± 0.8 kcal/mol  (addition)
Start: ClC1=CCCC1.FC1CC(=S)O1
* F[C@@H]1C[C@](S)([C@@H]2CCC=C2Cl)O1, activation energy 26.0 ± 0.8 kcal/mol; ΔE = -14.1 ± 0.8 kcal/mol  (addition)
* F[C@@H]1C[C@H](S[C@@H]2CCC=C2Cl)O1, activation energy 31.4 ± 0.8 kcal/mol; ΔE = -11.2 ± 0.8 kcal/mol  (addition)
* F[C@@H]1C=C(S[C@H]2CCC[C@@H]2Cl)O1, activation energy 37.8 ± 0.8 kcal/mol; ΔE = -1.0 ± 0.9 kcal/mol  (addition)
Start: CC[C@@](Cl)(Br)N(S)[C@@H](C)S
* CC=S.CCC(Cl)(Br)NS, activation energy 40.6 ± 0.7 kcal/mol; ΔE = +17.8 ± 0.7 kcal/mol
* C=CN(S)C(Cl)(Br)CC.S, activation energy 59.2 ± 0.7 kcal/mol; ΔE = +20.7 ± 0.7 kcal/mol  (loss of hydrogen sulfide)
* C=CS.CCC(Cl)(Br)NS, activation energy 67.1 ± 0.7 kcal/mol; ΔE = +20.6 ± 0.7 kcal/mol
* C.CCC(Cl)(Br)N(S)C=S, activation energy 86.7 ± 2.1 kcal/mol; ΔE = +13.0 ± 0.7 kcal/mol  (loss of methane)
Start: C=C(C)C(=C=O)CSC
* CSCC1=C(C)CC1=O, activation energy 27.4 ± 0.6 kcal/mol; ΔE = -4.0 ± 0.6 kcal/mol  (ring closure (ring of 4))
* C=C(C)C(=C)C=O.C=S, activation energy 47.5 ± 0.7 kcal/mol; ΔE = +25.1 ± 0.6 kcal/mol
* C=[S+]C/C(=C/[O-])C(=C)C, activation energy 48.4 ± 0.6 kcal/mol; ΔE = +38.5 ± 0.7 kcal/mol  ([1,5] hydrogen shift)
* CSC1C(=O)C1=C(C)C, activation energy 60.5 ± 0.6 kcal/mol; ΔE = +23.8 ± 0.7 kcal/mol